Computed reactant, transition state and product (electronic energies, gas phase; from a machine-learned potential, ±0.6 kcal/mol)

CC/C(C)=N/OCNN → C=NN.CC/C(C)=N/O

Reactant (Å):
C -2.2 1.0 -1.7
C -1.9 1.2 -0.2
C -1.0 0.2 0.3
C -1.5 -1.3 0.4
N 0.1 0.5 0.7
O 0.9 -0.5 1.2
C 2.2 -0.0 1.4
N 3.0 0.3 0.3
N 3.1 -0.8 -0.6
H -1.3 1.1 -2.3
H -2.9 1.8 -2.1
H -2.7 0.0 -1.9
H -1.5 2.2 -0.1
H -2.9 1.2 0.3
H -1.4 -1.6 1.4
H -0.9 -1.9 -0.2
H -2.5 -1.4 0.1
H 2.7 -0.8 2.0
H 2.1 0.9 2.1
H 2.6 1.1 -0.2
H 3.9 -1.3 -0.4
H 2.3 -1.3 -0.6

Transition state (Å), 56.8 kcal/mol above it:
C -2.1 1.9 -1.7
C -2.0 1.5 -0.2
C -1.3 0.2 -0.0
C -2.0 -1.1 -0.5
N -0.2 0.1 0.6
O 0.4 -1.1 0.7
C 2.4 -0.2 1.6
N 2.9 -0.7 0.6
N 4.1 -1.4 0.5
H -1.1 2.0 -2.1
H -2.6 2.9 -1.8
H -2.7 1.2 -2.2
H -1.4 2.2 0.4
H -3.0 1.5 0.3
H -1.9 -1.9 0.2
H -1.4 -1.5 -1.4
H -3.0 -0.9 -0.8
H 2.9 -0.2 2.6
H 1.5 0.5 1.5
H 2.3 -0.8 -0.2
H 4.6 -1.3 1.4
H 3.9 -2.4 0.5

Product (Å), at 4.5 kcal/mol:
C -2.2 1.9 -1.7
C -2.0 1.3 -0.3
C -1.3 -0.0 -0.4
C -2.0 -1.2 -1.1
N -0.1 -0.1 0.1
O 0.4 -1.4 -0.1
C 2.6 0.3 1.9
N 2.8 -0.8 1.3
N 4.1 -1.4 1.5
H -1.2 2.1 -2.2
H -2.7 2.9 -1.6
H -2.7 1.3 -2.4
H -1.4 2.0 0.3
H -2.9 1.2 0.1
H -2.0 -2.0 -0.4
H -1.4 -1.5 -2.0
H -3.0 -0.9 -1.4
H 3.4 0.8 2.5
H 1.7 0.8 1.7
H 1.3 -1.3 0.3
H 4.5 -1.2 2.4
H 3.9 -2.4 1.4

Changing bonds at start, saddle and product (Å; atoms numbered as listed): O6-C7 1.43, 2.37, 3.43; N8-H20 1.01, 1.02, 1.89; O6-H20 2.69, 2.09, 0.97